Isomers by computed energy, kcal/mol (gas phase, electronic energies; best shapes found; from a machine-learned potential)

C=C1CC(Cl)C(=O)C=N1  0.0
C=C1CC(Cl)=C(O)C=N1  3.5 ± 0.6
C=C(/C=C/Cl)/N=C\C=O  25.4 ± 0.6
CC1=[N+]=CC([O-])=C(Cl)C1  29.5 ± 2.1
O=C1[C@H]2CC(=N2)C[C@H]1Cl  47.1 ± 0.6
C=C1CC(Cl)C(O)=C=N1  51.3 ± 0.6

---

C/N=C/[C]N  0.0
C/N=C\[C]N  3.7 ± 0.4
CN1C=C1N  21.8 ± 0.4

---

C[C@H](Cl)[C@@]1(C)S[C@]1(C)Cl  0.0
C=C([C@H](C)Cl)[C@](C)(S)Cl  7.7 ± 0.6
C[C@H](Cl)[C@@]1(S)C[C@@]1(C)Cl  9.6 ± 0.6
C=C([C-](C)[SH+]Cl)C(C)Cl  32.5 ± 0.6

---

C[C@]12CC[C@H](C1)[C@@]2(C)F  0.0
CC1(F)CCCC12CC2  0.7 ± 0.7
C=CC(C)(F)C(=C)CC  13.2 ± 0.7
C=C[C@H](C)[C@@](C)(F)C=C  13.4 ± 0.7
C=CC(C)(F)C1(C)CC1  17.5 ± 0.7
C=C(F)C(C)C1(C)CC1  17.9 ± 0.7

---

C[C@H]1C=C(O)C(=S)[C@@]1(C)Cl  0.0
C[C@H]1CC(=O)C(=S)[C@@]1(C)Cl  1.5 ± 0.7
C=C(C)C(C)(Cl)C(=S)C=O  27.5 ± 0.7
C=CC(C)(Cl)C(=S)C(=C)O  28.9 ± 0.7
C=C(Cl)C(C)CC(O)=C=S  39.9 ± 0.7

---

CCC1=C(O)NCO1  0.0
CCC(=C=O)OCN  13.2 ± 0.6
CC/C(=C\[O-])OC=[NH2+]  34.1 ± 0.6

---

CC(C=S)CF  0.0
FCCCC=S  0.9 ± 0.4
F[C@H]1CC[C@@H]1S  1.7 ± 0.4
F/C=C/CCS  1.7 ± 0.4
C=CC(S)CF  2.9 ± 0.4
FC[C@H]1C[C@@H]1S  7.3 ± 0.4

---

C=C(BS)/C(C)=C(\C)F  0.0
C=C(F)/C(C)=C(/C)BS  1.7 ± 0.6
C/C(F)=C(\C)C1(C)BS1  8.2 ± 0.6
C/C(F)=C(/C)C1(C)BS1  8.4 ± 0.6
CC(=B\S)/C(C)=C(\C)F  21.6 ± 0.6

---

CCC(=O)N=C=O  0.0
CC1C(=O)NC1=O  4.4 ± 0.5
CC1C(=O)N=C1O  24.4 ± 0.5

---

CC/C(=N\C(=N)[SiH3])N[SiH3]  0.0
CN/C([SiH3])=N\C(C)=N/[SiH3]  12.4 ± 0.6
C=C(/N=C(/[SiH3])NC)N[SiH3]  17.1 ± 0.6